Calculated barriers (gas phase, no zero-point energy; from a machine-learned potential, ±0.5 kcal/mol)

{"reactant": "CC(=C=CBr)CO", "reactions_kcal_mol": [{"product": "C=O.CC#CCBr", "barrier": 44.0, "type": "loss of formaldehyde"}, {"product": "C#CC(C)(Br)CO", "barrier": 45.4, "type": "[1,3] shift of a group"}, {"product": "Br.C#CC(=C)CO", "barrier": 48.6, "type": "loss of hydrogen bromide"}, {"product": "CC1(/C=C\\Br)CO1", "barrier": 63.3}, {"product": "CC1=C(CBr)OC1", "barrier": 78.6}, {"product": "CC1=CC(Br)OC1", "barrier": 87.9}, {"product": "C=O.CC=C=CBr", "barrier": 89.8, "type": "loss of formaldehyde"}]}